[R]C=CC=CC=O ([1,5] hydrogen shift): computed barriers against R (electronic energies, gas phase; lowest routes found; ±0.6 kcal/mol)

R = 4-methoxyphenyl: COc1ccc(/C=C/C=C\C=O)cc1 → COc1ccc(C/C=C\C=C=O)cc1

barrier, reaction energy (kcal/mol)
- silyl  34  1
- isopropyl  34  2
- methyl  34  3
- dihydroxyboryl  34  1
- aminomethyl  34  3
- fluoromethyl  35  1
- 2-thienyl  35  7
- hydroxy  35  8
- 4-methoxyphenyl  36  7
- cyano  36  2
- formyl  37  3